Calculated reactions (gas phase, no zero-point energy; relative to separate molecules; ±0.6 kcal/mol)

C=C/[CH:1]=C\S(C)(=O)=[O:2].[OH2:3]>>C=C[CH:1](C=S(C)(=O)[OH:2])[OH:3]
broken O3-H4; formed C1-O3, O2-H4
Ea = 39.7 kcal/mol